Partners for O=C1C=C(F)C(=O)N1: lowest computed barriers found (electronic energies, gas phase; reactants and products apart; from a machine-learned potential, ±0.9 kcal/mol)

barrier and reaction energy in kcal/mol
ethanol → CCO.O=C1C=C(F)C(O)=N1   31.2   20.0
hydroxylamine → O=C1NC(O)(NO)C=C1F   38.8   -3.1
pyridine → O=C1NC(=O)[C@]2(F)[C@H]3C=C[C@H](N=C3)[C@H]12   25.9   -10.7
phenol → O=C1NC(=O)[C@]2(F)[C@H]1[C@@H]1C=C[C@@]2(O)C=C1   28.2   -4.6